Lowest calculated barriers found (electronic energies, gas phase; reactants and products apart; ±4 kJ/mol)

{"reactant": "O=C(O)CCc1ccccc1.[SiH4]", "reactions_kj_mol": [{"product": "O=CCCc1ccccc1.O[SiH3]", "reaction_energy": -51, "barrier": 206}]}